Computed reactions, easiest found (gas phase, no zero-point energy; products apart; machine-learned potential, ±0.014 eV)

Reactions of CCCOC(O)(O)Br
1. Br.CCCOC(=O)O; Ea = 0.36 eV   ΔE = -0.42 eV
2. CCCO.O=C(O)Br; Ea = 1.91 eV   ΔE = 0.22 eV
3. CCCBr.O=C(O)O; Ea = 1.99 eV   ΔE = -0.66 eV
4. CCCOC(=O)Br.O; Ea = 2.03 eV   ΔE = -0.04 eV

Reactions of CC(=O)CC1C=C1O
1. C[C@]1(O)C[C@H]2C(=O)[C@H]21; Ea = 1.55 eV   ΔE = -0.15 eV
2. CC(=O)CCC=C=O; Ea = 1.86 eV   ΔE = -1.60 eV
3. C=C1C[C@H]2C[C@@]2(O)O1; Ea = 1.88 eV   ΔE = -0.85 eV
4. CC(=O)CC1CC1=O; Ea = 2.04 eV   ΔE = -0.73 eV
5. C=C(C)OC1(O)C=C1; Ea = 2.14 eV   ΔE = 0.73 eV
6. C=C(C)OC1C=C1O; Ea = 2.15 eV   ΔE = 0.80 eV
7. CC1=C[C@H]2C[C@@]2(O)O1; Ea = 2.70 eV   ΔE = -1.01 eV